Calculated start, saddle point and product (electronic energies, gas phase; ±0.5 kcal/mol)

CCC(P)(P)C=O → C=C.OC=C(P)P (loss of ethylene)

17
reactant, positions in Å
C -0.64 0.46 1.79
C 0.35 0.76 0.67
C 0.23 -0.19 -0.53
P 1.49 0.21 -1.87
P 0.56 -1.95 -0.03
C -1.12 0.03 -1.19
O -1.84 -0.83 -1.62
H -0.56 1.20 2.58
H -1.67 0.46 1.43
H -0.44 -0.52 2.23
H 0.19 1.79 0.31
H 1.37 0.72 1.05
H 2.57 0.38 -0.98
H 1.21 1.60 -1.93
H 0.31 -2.53 -1.29
H -0.73 -2.25 0.46
H -1.40 1.10 -1.27

17
transition state, 58.4 kcal/mol above the reactant
C -0.75 0.36 1.83
C 0.40 0.70 1.12
C 0.31 -0.27 -0.91
P 1.65 0.42 -1.96
P 0.69 -1.96 -0.30
C -0.98 0.21 -1.04
O -1.95 -0.24 -0.33
H -1.41 1.17 2.14
H -1.54 -0.09 0.81
H -0.70 -0.48 2.51
H 0.52 1.70 0.72
H 1.31 0.13 1.23
H 2.50 0.85 -0.91
H 1.07 1.70 -2.15
H 0.53 -2.62 -1.54
H -0.60 -2.28 0.16
H -1.15 1.13 -1.60

17
product, +28.1 kcal/mol relative to the reactant
C -0.88 -0.09 2.81
C 0.20 0.45 2.25
C 0.41 -0.08 -1.50
P 1.62 0.33 -2.80
P 0.84 -1.59 -0.57
C -0.68 0.68 -1.32
O -1.70 0.47 -0.45
H -1.86 0.35 2.67
H -1.47 -0.25 0.14
H -0.81 -0.98 3.42
H 0.13 1.35 1.65
H 1.19 0.03 2.40
H 2.55 1.07 -2.02
H 0.97 1.48 -3.29
H 0.68 -2.49 -1.65
H -0.43 -1.89 -0.02
H -0.85 1.57 -1.90

Changing bonds at start, saddle and product (Å; atoms numbered as listed): C1–H9 1.09, 1.36, 2.73; C2–C3 1.54, 2.25, 3.80; O7–H9 3.32, 1.23, 0.96